[1,3] shift of a group, calculated barrier and reaction energy (gas phase, electronic energies; closed-shell steps only)

(barrier, reaction energy; kcal/mol)
- CCC#CN(S)COC → CCC(S)=C=NCOC: 49.0 ± 2.1, -24.3 ± 0.6
- C/C=C1/OC1(C)C → CC1C(=O)C1(C)C: 29.4 ± 2.0, -4.0 ± 0.3
- COC([O-])(CSC)CC1CC1 → [CH2-]C(CC1CC1)(OC)OSC: 55.1 ± 0.8, 54.7 ± 0.8
- COC([O-])(CCN)CCC(C)=O → [CH2-]C(CCC(C)=O)(OC)OCN: 93.7 ± 0.9, 42.7 ± 0.8
- C/N=C(/C)OON → CC(=O)N(C)ON: 3.3 ± 2.1, -37.1 ± 0.5
- CCN(C#COC)CF → CCN(CF)C(C)=C=O: 41.3 ± 2.1, -40.9 ± 0.7